Calculated reactions (gas phase, electronic energies; closed-shell steps only)

Reactions of C#CC/C(CC1CO1)=N\O

| product | barrier (eV) | kind |
|---|---|---|
| C=C1CC(CC2CO2)=NO1 | 2.48 ± 0.03 |  |
| C=C1C[C@@]1(C[C@H]1CO1)N=O | 2.56 ± 0.09 |  |
| C#CC/C(CCC=O)=N\O | 2.73 ± 0.09 |  |
| C=C=CO.N#CCC1CO1 | 2.95 ± 0.09 |  |

Reactions of N#CC/C(=N\O)C1CCC1

| product | barrier (eV) | kind |
|---|---|---|
| N=C1CC(C2CCC2)=NO1 | 2.70 ± 0.03 |  |
| N#CCC(N=O)C1CCC1 | 3.65 ± 0.03 | [1,3] hydrogen shift |
| C=C=N.ON=C=C1CCC1 | 3.76 ± 0.03 |  |

Reactions of O=C(O)/C(COC(F)(F)F)=N/O

| product | barrier (eV) | kind |
|---|---|---|
| C=C(N=O)C(=O)O.OC(F)(F)F | 2.04 ± 0.04 |  |
| O=[NH+]/C(COC(F)(F)F)=C(/[O-])O | 2.41 ± 0.04 | [1,2] hydrogen shift |
| O=NC(COC(F)(F)F)C(=O)O | 3.37 ± 0.04 | [1,3] hydrogen shift |

Reactions of COC/C(=N\O)c1ccc(C#N)cc1

| product | barrier (eV) | kind |
|---|---|---|
| C=C(N=O)c1ccc(C#N)cc1.CO | 2.03 ± 0.04 | loss of methanol |

Reactions of O/N=C(\Br)CC1CCC1

| product | barrier (eV) | kind |
|---|---|---|
| Br.[O-][N+]#CCC1CCC1 | 1.45 ± 0.03 | loss of hydrogen bromide |
| [O-]/[NH+]=C(\Br)CC1CCC1 | 2.50 ± 0.03 | [1,2] hydrogen shift |
| Br.ON=C=CC1CCC1 | 2.69 ± 0.03 | loss of hydrogen bromide |
| C=C.C=CC/C(Br)=N/O | 2.98 ± 0.09 | retro-[2+2] cycloaddition |
| C1=CCC1.C=C(Br)NO | 3.00 ± 0.03 |  |
| O/N=C\C(Br)C1CCC1 | 4.10 ± 0.03 |  |

Reactions of CP(C)C/C(=N/O)C1CO1

| product | barrier (eV) | kind |
|---|---|---|
| CP(C)C/C(=C/CO)N=O | 1.53 ± 0.03 |  |
| CP(C)C/C(=[NH+]/[O-])C1CO1 | 2.48 ± 0.03 | [1,2] hydrogen shift |
| CC(=O)/C(CP(C)C)=N\O | 2.72 ± 0.09 |  |
| C1CO1.CP(C)CC#[N+][O-] | 3.42 ± 0.03 |  |

Reactions of O/N=C\Cc1ccncc1

| product | barrier (eV) | kind |
|---|---|---|
| O=N[C@@H]1C[C@@]12C=CN=CC2 | 2.65 ± 0.03 |  |
| C1=CC2(CC=N1)CC=NO2 | 2.76 ± 0.03 |  |
| C=CN=O.c1ccncc1 | 3.18 ± 0.03 |  |
| ON[C]Cc1ccncc1 | 3.34 ± 0.03 | [1,2] hydrogen shift |
| O/N=C\[C@H]1[C@@H]2C=CN=C[C@@H]21 | 3.36 ± 0.09 |  |
| O=NCCc1ccncc1 | 3.54 ± 0.03 | [1,3] hydrogen shift |

Reactions of CC(C)C/C(=N/O)c1ccc(Cl)cc1

| product | barrier (eV) | kind |
|---|---|---|
| CC(C)C/C(=[NH+]/[O-])c1ccc(Cl)cc1 | 2.49 ± 0.04 | [1,2] hydrogen shift |